Easiest reactions found, calculated (gas phase, electronic energies; reactants and products apart; machine-learned potential, ±3 kJ/mol)

{"reactant": "CP(C)C=C=O.c1c[nH]cn1", "reactions_kj_mol": [{"product": "CP(C)CC(=O)C1C=NC=N1", "barrier": 168, "reaction_energy": -30, "type": "addition"}]}

{"reactant": "O=C=CCF.c1c[nH]cn1", "reactions_kj_mol": [{"product": "O=C1[C@H]2N=C[C@H](N2)[C@H]1CF", "barrier": 161, "reaction_energy": -27, "type": "[4+2] cycloaddition"}, {"product": "O=C(CCF)C1C=NC=N1", "barrier": 170, "reaction_energy": -45, "type": "addition"}, {"product": "O=C(CCF)n1ccnc1", "barrier": 185, "reaction_energy": -135, "type": "addition"}, {"product": "O=C(/C=C/F)C1NC=CN1", "barrier": 215, "reaction_energy": 23, "type": "addition"}, {"product": "C1=NCN=C1.OC#CCF", "barrier": 223, "reaction_energy": 206}]}